Easiest reactions found, calculated (gas phase, no zero-point energy; products apart; ±0.8 kcal/mol)

From Fc1ccc(C(Br)CCl)cc1

| product | barrier (kcal/mol) | reaction energy (kcal/mol) | kind |
|---|---|---|---|
| Br.Fc1ccc(/C=C/Cl)cc1 | 51.9 | 19.3 | loss of hydrogen bromide |
| C=C(Br)c1ccc(F)cc1.Cl | 66.2 | 17.7 | loss of hydrogen chloride |
| F[C@@H]1C=C[C@]2(C=C1)[C@H](Cl)[C@H]2Br | 92.8 | 44.4 |  |